Easiest reactions found, calculated (gas phase, no zero-point energy; products apart; closed-shell steps only; machine-learned potential, ±0.6 kcal/mol)

C[C@]1(O)O[C@H](O)[C@@H]1Cl
* CC(=O)C(Cl)C(O)O, reaction energy -12.3 kcal/mol, activation energy 41.7 kcal/mol
* CC(O)(O)C(Cl)C=O, reaction energy -9.5 kcal/mol, activation energy 45.2 kcal/mol
* C/C(O)=C\Cl.O=CO, reaction energy +1.1 kcal/mol, activation energy 46.0 kcal/mol  (retro-[2+2] cycloaddition)
* CC(=O)O.O/C=C\Cl, reaction energy -4.8 kcal/mol, activation energy 47.9 kcal/mol  (retro-[2+2] cycloaddition)


CCO[C@H](N)[C@](C)(N)OC
* CCO.COC(C)(N)C=N, reaction energy +18.7 kcal/mol, activation energy 61.4 kcal/mol  (loss of ethanol)


C=C[C@](C)(O)[C@H](N)O
* C=CC(C)(O)C=O.N, reaction energy +12.0 kcal/mol, activation energy 38.9 kcal/mol  (loss of ammonia)
* C=CC(C)(O)C=N.O, reaction energy +13.7 kcal/mol, activation energy 59.9 kcal/mol  (loss of water)
* C=CC(=C)C(N)O.O, reaction energy +16.8 kcal/mol, activation energy 66.6 kcal/mol  (loss of water)
* C[C@]1(O)CCO[C@H]1N, reaction energy -9.2 kcal/mol, activation energy 76.7 kcal/mol
* C=C/C(C)=C(\N)O.O, reaction energy +8.3 kcal/mol, activation energy 81.1 kcal/mol  (loss of water)
* C.C=CC(=O)C(N)O, reaction energy +8.8 kcal/mol, activation energy 86.8 kcal/mol  (loss of methane)
* C=CC(C)=O.NCO, reaction energy +14.6 kcal/mol, activation energy 98.2 kcal/mol